Computed reactions, easiest found (gas phase, no zero-point energy; reactants and products apart; closed-shell steps only)

reaction, barrier, reaction energy (kcal/mol)
C=C(O)NC(C)CO>>C=C([O-])[NH2+]C(C)CO,36.9 ± 0.6,18.1 ± 0.6
C=C(O)NC(C)CO>>C=C=O.CC(N)CO,41.4 ± 0.6,16.1 ± 0.6
C=C(O)NC(C)CO>>CC(=O)NC(C)CO,42.4 ± 0.6,-25.6 ± 0.6
C=C(O)NC(C)CO>>C=CCO.CC(=N)O,55.8 ± 0.6,9.8 ± 0.6
C=C(O)NC(C)CO>>C/C(O)=N/C(C)CO,60.0 ± 0.6,-12.2 ± 0.6
C=C(O)NC(C)CO>>C=C=NC(C)CO.O,64.0 ± 0.6,21.9 ± 0.6
C=C(O)NC(C)CO>>C.C=C(O)/N=C/CO,89.7 ± 2.1,20.3 ± 0.6
C=CC([OH+][BH2-]C1=NCC1=C)SP>>PS[C@H]1[OH+][BH2-]C2=C3CC[C@@H]1N2C3,53.7 ± 0.8,35.2 ± 0.8
CC#CC(=O)C(C)C>>C=CC.CC=C=C=O,57.5 ± 0.3,32.2 ± 0.3
CC#CC(=O)C(C)C>>C=C=C=C(O)C(C)C,61.0 ± 0.3,18.0 ± 0.3
CC#CC(=O)C(C)C>>CC#CC(O)=C(C)C,71.5 ± 0.3,6.4 ± 0.3
CC#CC(=O)C(C)C>>CC=C=C1OC1(C)C,85.3 ± 2.0,30.6 ± 0.3
C=NOC(=O)[C@H]1OCC2=C[C@H]21>>C#N.O=C(O)[C@H]1OCC2=C[C@H]21,35.1 ± 0.8,-32.6 ± 0.8
C=NOC(=O)[C@H]1OCC2=C[C@H]21>>C=C1C=C1.C=NOC(=O)C=O,38.4 ± 0.8,17.8 ± 0.8
C=NOC(=O)[C@H]1OCC2=C[C@H]21>>C=NOC1=COCC2=CC2O1,45.1 ± 0.8,16.1 ± 0.8
C=NOC(=O)[C@H]1OCC2=C[C@H]21>>C=NOC(=O)C1C=C=CCO1,75.0 ± 2.2,-9.8 ± 0.8
C/N=C(\Cl)NN.C[C@]12C=C[C@H]1C2>>CN(/C(Cl)=N\N)[C@H]1C[C@]2(C)C[C@H]12,27.6 ± 0.8,-31.2 ± 0.8
C/N=C(\Cl)NN.C[C@]12C=C[C@H]1C2>>C=N[C@@](Cl)(NN)[C@@H]1C[C@H]2C[C@]21C,28.5 ± 0.8,-31.5 ± 0.8
C/N=C(\Cl)NN.C[C@]12C=C[C@H]1C2>>C=N[C@](Cl)(NN)[C@@H]1C[C@H]2C[C@]21C,34.1 ± 0.8,-28.4 ± 0.8
C/N=C(\Cl)NN.C[C@]12C=C[C@H]1C2>>C=N[C@@](Cl)(NN)[C@H]1C[C@H]2C[C@]21C,40.8 ± 0.9,-26.6 ± 0.8
CN1OCN(SC=O)C1=C=S>>C=O.C[N-]C(=C=S)/N=[S+]\C=O,27.2 ± 0.8,15.8 ± 0.8
CN1OCN(SC=O)C1=C=S>>CN1OCN=C1C=S.O=C=S,29.3 ± 0.8,-43.9 ± 0.8
OSOCC(O)F>>F.O=CCOSO,47.6 ± 0.5,13.6 ± 0.5
OSOCC(O)F>>F.O/C=C\OSO,59.1 ± 0.5,18.1 ± 0.5
OSOCC(O)F>>F.O/C=C/OSO,63.9 ± 0.5,23.1 ± 0.5
OSOCC(O)F>>COSO.O=CF,92.1 ± 0.5,9.5 ± 0.5
CC(N=O)=C1NCN1>>CC1=NOC12NCN2,23.4 ± 0.6,1.6 ± 0.6
CC(N=O)=C1NCN1>>C/C(=[NH+]\[O-])C1=NCN1,25.6 ± 0.6,-5.4 ± 0.6
CC(N=O)=C1NCN1>>C=C([N-]O)C1=[NH+]CN1,42.7 ± 0.6,31.0 ± 0.7
CC(N=O)=C1NCN1>>C=C(N=O)C1=NCN1.[H][H],72.0 ± 0.6,45.2 ± 0.6
CCC(C)(P)CCN>>C=C(CC)CCN.P,67.5 ± 0.6,22.2 ± 0.6
CCC(C)(P)CCN>>C=CC(C)(P)CC.N,67.6 ± 0.6,12.8 ± 0.6
CCC(C)(P)CCN>>CC.CC(=P)CCN,85.6 ± 2.1,18.0 ± 0.6
CCC(C)(P)CCN>>CCC(C)=P.CCN,86.2 ± 2.1,17.8 ± 0.6
CCC(C)(P)CCN>>C.CCC(=P)CCN,86.4 ± 2.1,16.1 ± 0.6
CCC(C)(P)CCN>>C=N.CCC(C)(C)P,104.5 ± 0.6,19.8 ± 0.6
C#CC1COC(=C=O)CS1>>C=C=CCOC(=C=O)C=S,46.8 ± 0.7,7.0 ± 0.7
C#CC1COC(=C=O)CS1>>C#CC(=C)SCC(=O)C=O,52.0 ± 0.7,-10.0 ± 0.7
CO[C@H]1N[C@](OC)(SC)O1>>COC(=O)SC.COC=N,27.5 ± 0.7,-20.5 ± 0.7
CO[C@H]1N[C@](OC)(SC)O1>>COC(=N)SC.COC=O,28.1 ± 0.7,-16.2 ± 0.7
C[C@H]1CSNN[C@@]1(C)C=O>>CC(=N)C(C)CSNC=O,60.2 ± 0.7,-27.1 ± 0.7
C[C@H]1CSNN[C@@]1(C)C=O>>C[C@H]1CSN2N[C@@]1(C)[C@@H]2O,85.2 ± 0.7,14.0 ± 0.7